Reactions found by calculation (gas phase, electronic energies; relative to separate molecules; products apart, ions in contact)

reactant: CC(=[CH2:1])[S:2]O[SH:3].S1[C@H]2S[NH:4][C@@H]12
product: C[C-]([CH3:1])[S+:2]1O[S:3]1.S1[C@H]2S[NH:4][C@@H]12
bonds: broken S3–H5, N4–H6; formed C1–H6, S2–S3, H5–N4
barrier: 24.8 ± 0.8 kcal/mol
reaction energy: 17.7 ± 0.8 kcal/mol

reactant: CC(SOS)=[CH2:1].S1[C@H]2S[NH:2][C@@H]12
product: CC(=[S+]OS)[CH3:1].S1[C@H]2S[N-:2][C@@H]12
bonds: broken N2–H3; formed C1–H3
barrier: 41.3 ± 2.1 kcal/mol
reaction energy: 36.0 ± 2.1 kcal/mol

reactant: C[C:2](SOS)=[CH2:1].N1S[C@H:3]2[C@@H]1[S:4]2
product: C[C@@:2]1(SOS)[CH2:1][S:4][C@@H]2NS[C@H:3]21
bonds: broken C3–S4; formed C1–S4, C2–C3
barrier: 46.0 ± 0.8 kcal/mol
reaction energy: -20.0 ± 0.8 kcal/mol


reactant: C[C:3]1([C:2](=O)C#[CH:1])C=[CH:4]NNC1
product: C[C:3]1=C[CH:4]([CH:1]=C=[C:2]=O)NNC1
bonds: broken C2–C3; formed C1–C4
barrier: 39.8 ± 0.8 kcal/mol
reaction energy: 4.4 ± 0.8 kcal/mol

reactant: C#CC(=O)C1(C)[CH:1]=C[NH:2][NH:3][CH2:4]1
product: C#CC(=O)C(C)([CH2:1]C=[NH:2])[CH:4]=[NH:3]
bonds: broken N2–N3, C4–H5; formed C1–H5
barrier: 66.5 ± 0.8 kcal/mol
reaction energy: -10.0 ± 0.8 kcal/mol


reactant: OCC(C(=S)C1=[C:2]2C[CH:3]12)=[O:1]
product: OCC1=C([S-])C2=[CH:3]C[C:2]2=[O+:1]1
bonds: broken C2–C3; formed O1–C2
barrier: 26.0 ± 2.1 kcal/mol
reaction energy: -2.5 ± 2.1 kcal/mol

reactant: O=C(CO)C(=S)C1=C2[CH2:1][CH:2]12
product: O=C(CO)C(=S)C1=[CH:2]C1=[CH2:1]
bonds: broken C1–C2
barrier: 41.7 ± 0.7 kcal/mol
reaction energy: -21.9 ± 0.7 kcal/mol

reactant: O=C(C[OH:1])C(C1=[C:3]2CC12)=[S:2]
product: O=C1C[O:1][S:2]/C1=C1/[C@@H]2C[C@H:3]12
bonds: broken O1–H4; formed O1–S2, C3–H4
barrier: 44.1 ± 0.7 kcal/mol
reaction energy: -23.3 ± 0.7 kcal/mol

reactant: O=C(C[OH:1])C(C1=[C:3]2CC12)=[S:2]
product: O=C1C[O:1][C@:3]23C[C@H]2C3=C1[SH:2]
bonds: broken O1–H4; formed O1–C3, S2–H4
barrier: 65.0 ± 0.7 kcal/mol
reaction energy: 18.8 ± 0.7 kcal/mol


reactant: O=[N:1][C@@H:2]1O[C@@H](Cl)[PH:3]1
product: [O-][N+:1]1=[CH:2]OC(Cl)[PH:3]1
bonds: broken C2–P3; formed N1–P3
barrier: 23.4 ± 0.5 kcal/mol
reaction energy: -17.4 ± 0.5 kcal/mol

reactant: O=N[C@@H]1O[C@@H:1]([Cl:2])[PH:3]1
product: O=NC1O[CH:1]=[PH:3]1[Cl:2]
bonds: broken C1–Cl2; formed Cl2–P3
barrier: 39.7 ± 0.6 kcal/mol
reaction energy: 24.3 ± 0.5 kcal/mol

reactant: O=N[C@@H]1O[C@@H:1]([Cl:2])[PH:3]1
product: O=NC1O[CH:1]=[P:3]1.[ClH:2]
bonds: broken C1–Cl2, P3–H4; formed Cl2–H4
barrier: 41.4 ± 0.5 kcal/mol
reaction energy: 12.9 ± 0.5 kcal/mol

reactant: Cl[C@@H]1O[C@@H:2](N=[O:1])P1
product: ClC1O/[C:2](=N/[OH:1])P1
bonds: broken C2–H3; formed O1–H3
barrier: 56.6 ± 0.5 kcal/mol
reaction energy: -19.4 ± 0.5 kcal/mol

reactant: O=[N:1][C@@H:2]1O[C@@H](Cl)[PH:3]1
product: O=[N:1][P:3]1C(Cl)O[CH2:2]1
bonds: broken N1–C2, P3–H4; formed N1–P3, C2–H4
barrier: 59.4 ± 0.6 kcal/mol
reaction energy: -2.4 ± 2.1 kcal/mol


reactant: C(N=[S:4])=[S:3].CSC1[N:1]=[N:2]1
product: CSC1[N:1]2[N:2]1[S:3]C=N[S:4]2
bonds: formed N1–S4, N2–S3
barrier: 1.6 ± 2.1 kcal/mol
reaction energy: -28.1 ± 2.1 kcal/mol

reactant: CS[CH:1]1N=[N:2]1.S=N[CH:4]=[S:3]
product: CS[C:1]1=N[N:2]1[CH:4](N=S)[SH:3]
bonds: broken C1–H5; formed N2–C4, H5–S3
barrier: 31.0 ± 2.1 kcal/mol
reaction energy: -6.1 ± 2.1 kcal/mol

reactant: CS[CH:1]1N=[N:2]1.S=C[N:3]=[S:4]
product: CS[C:1]1=N[N:2]1[N:3](C=S)[SH:4]
bonds: broken C1–H5; formed N2–N3, H5–S4
barrier: 32.5 ± 2.1 kcal/mol
reaction energy: -13.1 ± 2.1 kcal/mol


reactant: C1OC2[NH:3][N:4]12.OC[PH:1][SH:2]
product: OC[PH:1](=[S:2])[N:4]1COC1[NH2:3]
bonds: broken S2–H5, N3–N4; formed P1–N4, H5–N3
barrier: 36.7 ± 2.1 kcal/mol
reaction energy: -78.4 ± 0.6 kcal/mol


reactant: O=C(N=[C:1](Cl)[Cl:2])C(O)[OH:3]
product: O=C1N=[C:1](Cl)[O:3]C1O.[ClH:2]
bonds: broken C1–Cl2, O3–H4; formed C1–O3, Cl2–H4
barrier: 38.8 ± 0.6 kcal/mol
reaction energy: -1.5 ± 0.6 kcal/mol

reactant: O=C(N=C(Cl)Cl)[CH:1]([OH:2])[OH:3]
product: O=C(N=C(Cl)Cl)[CH:1]=[O:3].[OH2:2]
bonds: broken C1–O2, O3–H4; formed O2–H4
barrier: 46.2 ± 0.6 kcal/mol
reaction energy: 14.4 ± 0.6 kcal/mol

reactant: O=C(C(O)[OH:3])[N:1]=[C:2](Cl)Cl
product: O=C1C(O)[O:3][C:2](Cl)(Cl)[NH:1]1
bonds: broken O3–H4; formed N1–H4, C2–O3
barrier: 67.0 ± 0.7 kcal/mol
reaction energy: -13.4 ± 0.6 kcal/mol


reactant: C[CH:2](/[CH:1]=C/[CH+]CCO)[CH3:3]
product: C[CH+:2][CH2:3][CH2:1]/C=C\CCO
bonds: broken C1–C2, C3–H4; formed C1–C3, C1–H4
barrier: 23.0 ± 0.4 kcal/mol
reaction energy: 16.6 ± 0.4 kcal/mol

reactant: CC(C)/C=C/[CH+:1][CH2:2][CH2:3]O
product: CC(C)/C=C/[CH:1]([CH3:2])[CH:3]=[OH+]
bonds: broken C2–C3, C3–H4; formed C1–C3, C2–H4
barrier: 36.7 ± 0.4 kcal/mol
reaction energy: -3.4 ± 0.4 kcal/mol


reactant: C=C1CCN(C)[C:1]1([OH:2])[SH:3]
product: C=C1CCN(C)[C:1]1=[O:2].[SH2:3]
bonds: broken C1–S3, O2–H4; formed S3–H4
barrier: 15.8 ± 0.7 kcal/mol
reaction energy: -9.3 ± 0.6 kcal/mol

reactant: C=C1CC[N:1](C)C1(O)[SH:2]
product: C=C1CC[NH+:1](C)C1(O)[S-:2]
bonds: broken S2–H3; formed N1–H3
barrier: 27.0 ± 0.6 kcal/mol
reaction energy: 10.2 ± 0.7 kcal/mol

reactant: C=C1CCN(C)[C:1]1([OH:2])[SH:3]
product: C=C1CCN(C)[C:1]1=[S:3].[OH2:2]
bonds: broken C1–O2, S3–H4; formed O2–H4
barrier: 32.4 ± 0.6 kcal/mol
reaction energy: -8.7 ± 0.7 kcal/mol

reactant: C=C1CC[N:1](C)[C:2]1(S)[OH:3]
product: C=C(CC[NH:1]C)[C:2](S)=[O:3]
bonds: broken N1–C2, O3–H4; formed N1–H4
barrier: 38.8 ± 0.6 kcal/mol
reaction energy: 0.7 ± 0.6 kcal/mol

reactant: O[C:4]1(S)C(=[CH2:1])CC[N:2]1[CH3:3]
product: O/[C:4](S)=C(/CC[N:2]=[CH2:3])[CH3:1]
bonds: broken N2–C4, C3–H5; formed C1–H5
barrier: 57.1 ± 0.7 kcal/mol
reaction energy: 10.0 ± 0.6 kcal/mol

reactant: C=[C:1]1CCN(C)[C:2]1(S)[OH:3]
product: C=[CH:1]CCN(C)[C:2](S)=[O:3]
bonds: broken C1–C2, O3–H4; formed C1–H4
barrier: 80.7 ± 0.6 kcal/mol
reaction energy: -9.1 ± 0.6 kcal/mol


reactant: C=[C:1]([Cl:2])[NH:3][SiH:4](C)CC
product: C=[C:1]=[NH:3].CC[SiH:4](C)[Cl:2]
bonds: broken C1–Cl2, N3–Si4; formed Cl2–Si4
barrier: 40.5 ± 0.6 kcal/mol
reaction energy: 10.4 ± 0.6 kcal/mol

reactant: C=[C:1]([Cl:2])[NH:3][SiH](C)CC
product: C=[C:1]=[N:3][SiH](C)CC.[ClH:2]
bonds: broken C1–Cl2, N3–H4; formed Cl2–H4
barrier: 41.7 ± 0.6 kcal/mol
reaction energy: 18.8 ± 0.6 kcal/mol

reactant: CC[SiH](C)[NH:2]C(Cl)=[CH2:1]
product: CC[SiH](C)/[N:2]=C(\Cl)[CH3:1]
bonds: broken N2–H3; formed C1–H3
barrier: 62.8 ± 0.6 kcal/mol
reaction energy: -7.7 ± 0.6 kcal/mol


reactant: CC(=O)O/[C:1](C[SH:3])=[S+:2]\C
product: CC(=O)O[C:1]1([SH+:2]C)C[S:3]1
bonds: broken S3–H4; formed C1–S3, S2–H4
barrier: 36.6 ± 0.6 kcal/mol
reaction energy: 13.8 ± 0.6 kcal/mol

reactant: C/[S+]=[C:2](\OC(C)=O)[CH2:1][SH:3]
product: C/[S+]=[CH:2]\OC(C)=O.[CH2:1]=[S:3]
bonds: broken C1–C2, S3–H4; formed C2–H4
barrier: 66.6 ± 0.6 kcal/mol
reaction energy: 24.6 ± 0.6 kcal/mol

reactant: CC(O/C(CS)=[S+:1]\[CH3:2])=[O:3]
product: C/C(OC(CS)=[S:1])=[O+:3]/[CH3:2]
bonds: broken S1–C2; formed C2–O3
barrier: 67.3 ± 0.6 kcal/mol
reaction energy: 17.8 ± 0.6 kcal/mol

reactant: C/[S+]=C(/[CH2:1][SH:3])[O:2][C:4](C)=O
product: CS/C(=[CH:1]/[SH+:3][C:4](C)=O)[OH:2]
bonds: broken C1–H5, O2–C4; formed O2–H5, S3–C4
barrier: 81.2 ± 0.6 kcal/mol
reaction energy: 16.6 ± 0.6 kcal/mol


reactant: CC[C@@](O)(/C=N\S)[C@@H:1]([NH2:2])[F:3]
product: CCC(O)(/C=N\S)[CH:1]=[NH:2].[FH:3]
bonds: broken C1–F3, N2–H4; formed F3–H4
barrier: 47.7 ± 0.7 kcal/mol
reaction energy: 14.1 ± 0.7 kcal/mol

reactant: CC[C@@](O)(/C=[N:1]\[SH:2])[C@@H](N)F
product: CC[C@@](O)(/C=[NH+:1]\[S-:2])[C@@H](N)F
bonds: broken S2–H3; formed N1–H3
barrier: 48.2 ± 0.7 kcal/mol
reaction energy: 0.7 ± 0.7 kcal/mol

reactant: CC[C@@:1](O)(/C=[N:2]\S)[C@H:3](F)[NH2:4]
product: CC/[C:1](O)=C/[NH:2]S.F[CH:3]=[NH:4]
bonds: broken C1–C3, N4–H5; formed N2–H5
barrier: 49.1 ± 0.7 kcal/mol
reaction energy: 20.9 ± 0.7 kcal/mol

reactant: CC[C@@:1]([C@@H](N)F)([OH:2])/[CH:3]=N\S
product: CC[C:1](C(N)F)=[C:3]=NS.[OH2:2]
bonds: broken C1–O2, C3–H4; formed O2–H4
barrier: 79.4 ± 0.7 kcal/mol
reaction energy: 20.6 ± 0.7 kcal/mol

reactant: CC[C@@:1]([C@@H](N)F)([OH:2])/[CH:3]=N\S
product: CC[C:1](C(N)F)=[O:2].SN=[CH2:3]
bonds: broken C1–C3, O2–H4; formed C3–H4
barrier: 88.4 ± 0.7 kcal/mol
reaction energy: 14.6 ± 0.7 kcal/mol